Calculated reaction energies (electronic energies, gas phase; products apart; ±0.6 kcal/mol)

{"reactant": "C=C(N)OC(Br)OCCl", "reactions_kcal_mol": [{"product": "Cl.N=C1CCOC(Br)O1", "reaction_energy": -13, "type": "loss of hydrogen chloride"}, {"product": "CC(=N)OC(Br)OCCl", "reaction_energy": -10, "type": "[1,3] hydrogen shift"}, {"product": "NC(=O)CC(Br)OCCl", "reaction_energy": -32, "type": "[1,3] shift of a group"}, {"product": "NC(=O)CCCl.O=CBr", "reaction_energy": -28}]}